Computed reactions and their energies (electronic energies, gas phase; products apart; closed-shell steps only; machine-learned potential)

From O=C(F)C1=CC(Cl)O1
- O=C(F)C(=O)/C=C/Cl: ΔE = -24.1 ± 0.6 kcal/mol
- C#CC(=O)F.O=CCl: ΔE = 11.1 ± 0.6 kcal/mol
- O=C(F)C1(Cl)C=CO1: ΔE = 4.3 ± 0.6 kcal/mol
From C=C1ON1C(=O)F
- O=C(F)N1CC1=O: ΔE = -48.3 ± 0.5 kcal/mol
From C/C=C\C(=O)NCOC
- C=NC(=O)/C=C\C.CO: ΔE = 29.6 ± 0.6 kcal/mol
- C=CC.COCN=C=O: ΔE = 20.9 ± 0.6 kcal/mol
- CC1C=C(O)NCOC1: ΔE = 4.9 ± 0.6 kcal/mol
From CCCC(F)(Br)C(C)=O
- Br.CC/C=C(\F)C(C)=O: ΔE = 17.9 ± 0.7 kcal/mol
- Br.CC/C=C(/F)C(C)=O: ΔE = 19.9 ± 0.7 kcal/mol
- CC/C=C(\Br)C(C)=O.F: ΔE = 11.9 ± 0.6 kcal/mol
- CC/C=C(/Br)C(C)=O.F: ΔE = 14.1 ± 0.6 kcal/mol
- C=C(O)C(F)(Br)CCC: ΔE = 12.2 ± 0.6 kcal/mol
- C[C@@]1(O)CCC[C@]1(F)Br: ΔE = -4.3 ± 0.6 kcal/mol
- C=C=O.CCCC(F)Br: ΔE = 27.9 ± 0.6 kcal/mol
From N=C(CBr)C(N)(O)O
- N=C(CBr)C(N)=O.O: ΔE = -4.2 ± 0.6 kcal/mol
- N.N=C(CBr)C(=O)O: ΔE = 2.4 ± 0.6 kcal/mol
- N=C(O)C(=N)CBr.O: ΔE = 12.5 ± 0.6 kcal/mol
- N=CCBr.NC(=O)O: ΔE = -3.7 ± 0.6 kcal/mol
- N/C(=C/Br)C(N)(O)O: ΔE = 9.6 ± 0.6 kcal/mol
From C=C[SiH]1NC1(F)F
- C=C[SiH](F)N[C]F: ΔE = -41.0 ± 0.5 kcal/mol
- C=C[SiH-][NH+]=C(F)F: ΔE = 27.4 ± 2.1 kcal/mol
- N=C(F)/[SiH]=C\CF: ΔE = 17.9 ± 0.6 kcal/mol
- C=C[Si]1=C(F)N1.F: ΔE = 32.3 ± 0.5 kcal/mol